Calculated reactions, lowest barriers found (electronic energies, gas phase; products apart, ions in contact; closed-shell steps only)

From CB1CNCCC1=O
  C[B-]1(C#[O+])CCNC1   Ea = 15 ± 1 kcal/mol, energy change -6 ± 1 kcal/mol  ([1,2] shift of a group)
  CB1OC12CCNC2   Ea = 46 ± 1 kcal/mol, energy change -12 ± 1 kcal/mol
  CB1CNCC=C1O   Ea = 63 ± 1 kcal/mol, energy change 0 ± 1 kcal/mol  ([1,3] hydrogen shift)

---

From CC(C)([OH2+])CC#N
  CC(C)(O)CC#[NH+]   Ea = 18 ± 1 kcal/mol, energy change -8 ± 1 kcal/mol  ([1,5] hydrogen shift)
  CC(C[OH2+])CC#N   Ea = 27 ± 1 kcal/mol, energy change -1 ± 1 kcal/mol
  CC#N.CC(C)=[OH+]   Ea = 64 ± 1 kcal/mol, energy change -29 ± 1 kcal/mol
  C=C(C)O.CC#[NH+]   Ea = 80 ± 1 kcal/mol, energy change 12 ± 1 kcal/mol

---

From C[C@H]1CNNN[C@@H]1C
  C[C@@H](N)[C@@H](C)CN=N   Ea = 50 ± 2 kcal/mol, energy change -7 ± 1 kcal/mol
  C/C=N\NNCCC   Ea = 114 ± 1 kcal/mol, energy change 14 ± 1 kcal/mol

---

From C=CC(C)(CCN)C(=C)C
  C=C(C)C1(C)CCNCC1   Ea = 59 ± 1 kcal/mol, energy change -16 ± 1 kcal/mol
  C=C1C[C@H](C)[C@@]1(C)CCN   Ea = 62 ± 2 kcal/mol, energy change 1 ± 1 kcal/mol
  C=CC(C)(C=C)C(=C)C.N   Ea = 72 ± 1 kcal/mol, energy change 15 ± 1 kcal/mol  (loss of ammonia)
  C.C#CC(C)(C=C)CCN   Ea = 120 ± 1 kcal/mol, energy change 32 ± 1 kcal/mol  (loss of methane)